Easiest computed reactions found for COC(=O)CCBr, by partner (gas phase, no zero-point energy; reactants and products apart; ±0.03 eV)

| partner | products | barrier (eV) | reaction energy (eV) |
|---|---|---|---|
| phosphaethene | CO/C(=C/CBr)OPC | 1.28 | -0.37 |
| dimethylborane | COC(CCBr)OB(C)C | 0.32 | -1.58 |
| methanol | COC(O)(CCBr)OC | 1.67 | 0.01 |
| hydroxylamine | CO.O=C(CCBr)NO | 1.64 | 0.10 |
| nitrone | COC(=O)CCON(C)CBr | 1.94 | -0.74 |
| acetic acid | COC(O)(CCBr)OC(C)=O | 0.61 | 0.14 |